Calculated start, saddle point and product (gas phase, electronic energies; from a machine-learned potential, ±0.7 kcal/mol)

C=[N+]([O-])[O-].OCC(F)(F)F → C=O.C=[N+]([O-])[O-].FC(F)F (loss of formaldehyde)

Start (Å)
C 0.04 -1.38 0.71
O 0.83 -0.42 1.32
C 0.88 -2.51 0.17
F 0.09 -3.46 -0.38
F 1.60 -3.12 1.13
F 1.74 -2.13 -0.78
H -0.66 -1.84 1.42
H -0.54 -0.95 -0.11
H 0.69 0.44 0.84
C -0.98 3.22 -0.95
N -0.63 2.03 -0.52
O -1.38 1.01 -0.69
O 0.51 1.88 0.08
H -0.30 4.03 -0.78
H -1.93 3.30 -1.46

Saddle point (Å), 61.5 kcal/mol above the start
C -1.40 -0.38 -0.95
O -0.36 -0.39 -1.62
C -1.67 1.14 0.66
F -2.99 0.82 0.93
F -1.77 2.38 0.05
F -1.17 1.45 1.91
H -1.60 -1.16 -0.19
H -2.30 0.14 -1.30
H 0.27 0.32 0.55
C 2.73 -0.72 -0.61
N 1.77 -0.81 0.26
O 1.32 -1.83 0.81
O 1.25 0.42 0.66
H 2.92 0.25 -1.04
H 3.20 -1.64 -0.90

Product (Å), 20.3 kcal/mol from the start
C 0.11 -1.06 -2.28
O -0.12 -1.37 -3.43
C -2.05 1.07 1.50
F -2.96 0.10 1.35
F -2.53 2.16 0.87
F -2.00 1.37 2.81
H 0.39 -1.80 -1.52
H 0.05 -0.03 -1.93
H -1.07 0.78 1.11
C 2.38 -0.42 -0.11
N 1.18 -0.03 0.30
O 0.31 -0.89 0.70
O 0.84 1.21 0.27
H 3.07 0.35 -0.41
H 2.61 -1.46 -0.02

Changing bonds at start, saddle and product (Å; atoms numbered as listed): C1–C3 1.51, 2.23, 4.85; O2–H9 1.00, 2.37, 5.12; C3–H9 3.03, 2.11, 1.09


C[C@H]1C[C@]1(Cl)C1(CN)CC1 → C=C(C(C)Cl)C1(CN)CC1

Start (Å)
C -2.62 -1.36 -0.60
C -1.43 -1.02 0.24
C -0.27 -1.99 0.37
C -0.08 -0.68 -0.34
Cl 0.09 -0.80 -2.11
C 0.71 0.45 0.23
C 0.33 1.83 -0.28
N 1.17 2.26 -1.40
C 2.15 0.23 0.57
C 1.14 0.36 1.67
H -2.34 -1.96 -1.47
H -3.34 -1.93 -0.02
H -3.12 -0.46 -0.96
H -1.64 -0.44 1.13
H 0.19 -2.14 1.33
H -0.31 -2.86 -0.27
H 0.46 2.56 0.52
H -0.74 1.81 -0.52
H 0.89 3.18 -1.71
H 1.04 1.64 -2.19
H 2.55 -0.76 0.38
H 2.83 1.05 0.38
H 1.13 1.28 2.24
H 0.90 -0.52 2.25

Saddle point (Å), 51.8 kcal/mol above the start
C -2.60 -1.44 -0.74
C -1.62 -0.58 -0.06
C 0.05 -2.04 0.21
C -0.22 -0.71 -0.07
Cl -0.07 -0.39 -2.49
C 0.64 0.41 0.40
C 0.30 1.80 -0.11
N 1.23 2.24 -1.13
C 2.09 0.12 0.66
C 1.17 0.28 1.83
H -2.13 -2.19 -1.37
H -3.30 -1.88 -0.03
H -3.18 -0.78 -1.40
H -2.01 0.26 0.51
H 0.90 -2.31 0.82
H -0.60 -2.83 -0.13
H 0.35 2.51 0.72
H -0.74 1.79 -0.46
H 1.00 3.18 -1.42
H 1.12 1.64 -1.94
H 2.45 -0.87 0.42
H 2.76 0.93 0.41
H 1.23 1.20 2.40
H 0.89 -0.59 2.39

Product (Å), -8.0 kcal/mol from the start
C -2.35 -1.73 -0.54
C -1.53 -0.46 -0.54
C 0.62 -1.69 -0.71
C -0.06 -0.63 -0.26
Cl -1.75 0.36 -2.15
C 0.58 0.46 0.53
C 0.66 1.80 -0.17
N 1.52 1.70 -1.35
C 1.68 0.12 1.48
C 0.32 0.49 2.01
H -2.01 -2.42 -1.31
H -2.27 -2.22 0.43
H -3.40 -1.50 -0.73
H -1.95 0.25 0.17
H 1.68 -1.77 -0.52
H 0.15 -2.48 -1.29
H 1.11 2.51 0.52
H -0.35 2.15 -0.39
H 1.61 2.61 -1.78
H 1.08 1.10 -2.03
H 1.99 -0.90 1.58
H 2.47 0.85 1.58
H 0.19 1.45 2.48
H -0.28 -0.31 2.43

Changing bonds at start, saddle and product (Å; atoms numbered as listed): C2–C3 1.51, 2.24, 2.49; C4–Cl5 1.78, 2.44, 2.72; C2–Cl5 2.80, 2.89, 1.82


CC(C)(N)C(C)(S)Br → Br.C=C(S)C(C)(C)N (loss of hydrogen bromide)

Start (Å)
C -0.93 0.56 -1.30
C 0.16 0.53 -0.22
C -0.25 1.47 0.91
N 1.36 1.08 -0.83
C 0.34 -0.94 0.30
C -0.91 -1.56 0.89
S 0.90 -2.09 -0.99
Br 1.72 -0.93 1.73
H -0.70 -0.13 -2.11
H -1.91 0.29 -0.88
H -0.99 1.57 -1.69
H 0.53 1.55 1.66
H -1.17 1.15 1.39
H -0.41 2.46 0.48
H 1.62 0.55 -1.65
H 2.14 1.04 -0.17
H -1.30 -0.95 1.69
H -1.67 -1.68 0.12
H -0.68 -2.55 1.29
H 2.13 -1.58 -1.15

Saddle point (Å), 35.1 kcal/mol above the start
C -0.79 0.50 -1.70
C 0.03 0.44 -0.40
C -0.59 1.36 0.64
N 1.37 0.90 -0.67
C -0.03 -1.02 0.06
C -0.75 -1.43 1.24
S 0.87 -2.22 -0.67
Br 2.09 -0.46 2.43
H -0.35 -0.11 -2.48
H -1.82 0.17 -1.54
H -0.81 1.54 -2.03
H -0.04 1.29 1.58
H -1.64 1.15 0.81
H -0.50 2.38 0.27
H 1.75 0.59 -1.55
H 1.99 0.68 0.11
H 0.10 -1.13 1.98
H -1.62 -0.84 1.49
H -0.90 -2.50 1.35
H 1.60 -1.42 -1.46

Product (Å), 15.6 kcal/mol from the start
C -0.83 0.48 -1.80
C -0.12 0.42 -0.45
C -0.83 1.35 0.53
N 1.23 0.94 -0.64
C -0.14 -1.03 0.06
C -0.82 -1.45 1.14
S 0.70 -2.27 -0.88
Br 2.43 -0.44 2.74
H -0.32 -0.14 -2.54
H -1.86 0.13 -1.71
H -0.84 1.51 -2.15
H -0.35 1.33 1.51
H -1.88 1.09 0.65
H -0.76 2.36 0.14
H 1.70 0.50 -1.42
H 1.80 0.82 0.19
H 1.24 -0.90 2.09
H -1.45 -0.78 1.70
H -0.77 -2.48 1.45
H 1.82 -1.58 -1.14

Changing bonds at start, saddle and product (Å; atoms numbered as listed): C5–Br8 1.99, 3.23, 3.76; C6–H17 1.09, 1.17, 2.34; Br8–H17 3.02, 2.15, 1.43